[R]CN=C=O with phosphaethene (addition): computed barriers against R (gas phase, no zero-point energy; relative to separate molecules; lowest routes found; ±0.6 kcal/mol)

R = fluoromethyl: C=P.O=C=NCCF → CPC(=O)/N=C/CF

barrier relative to R = H, reaction energy (kcal/mol)
R = methoxymethyl, +1.5, -13.8
R = 4-methoxyphenyl, -4.5, -22.6
R = methylthio, -2.4, -21.9
R = amino, -1.4, -30.4
R = fluoromethyl, -0.1, -13.6
R = H, 0.0, -12.6
R = hydroxymethyl, -0.8, -17.2
R = methoxy, -0.2, -28.9
(R = H: 28.4 kcal/mol)